Calculated reactions (gas phase, no zero-point energy; ±0.03 eV)

Reactions of C=C/C(C)=N\C(=O)C(=O)O

| product | barrier (eV) | kind |
|---|---|---|
| CC1=CCOC(C(=O)O)=N1 | 1.10 | ring closure (ring of 6) |
| C/C(=C/CC(=O)O)N=C=O | 1.70 | [1,5] shift of a group |
| C=C=C(C)/N=C(\O)C(=O)O | 1.79 | [1,5] hydrogen shift |
| CC1=NC(=O)C(=O)OCC1 | 2.62 |  |